Calculated reactions, lowest barriers found (gas phase, no zero-point energy; reactants and products apart; from a machine-learned potential)

Reactions of COC(=S)CC=O
→ CSC(=O)CC=O: ΔE -57 ± 2 kJ/mol, barrier 210 ± 2 kJ/mol
→ COC(=S)/C=C\O: ΔE -21 ± 2 kJ/mol, barrier 227 ± 2 kJ/mol
→ CO/C(S)=C\C=O: ΔE 54 ± 2 kJ/mol, barrier 230 ± 2 kJ/mol
→ COC(=S)/C=C/O: ΔE 9 ± 2 kJ/mol, barrier 251 ± 2 kJ/mol
→ CO.O=CC=C=S: ΔE 123 ± 2 kJ/mol, barrier 294 ± 2 kJ/mol

Reactions of C=CO.OCC1CC1
→ CCO.O=CC1CC1: ΔE -47 ± 1 kJ/mol, barrier 173 ± 1 kJ/mol
→ CC(O)OCC1CC1: ΔE -96 ± 1 kJ/mol, barrier 203 ± 1 kJ/mol
→ OCCOCC1CC1: ΔE -55 ± 1 kJ/mol, barrier 264 ± 1 kJ/mol

Reactions of C#[N+][O-].CS(=O)(=O)CO
→ CS(=O)(=O)CO/C=N\O: ΔE -97 ± 3 kJ/mol, barrier 134 ± 3 kJ/mol
→ CS(=O)(=O)CO.[C-]#[N+]O: ΔE 61 ± 3 kJ/mol, barrier 177 ± 3 kJ/mol
→ C#N.O=S(=O)(CO)CO: ΔE -179 ± 3 kJ/mol, barrier 295 ± 3 kJ/mol

Reactions of BC.OCc1ccco1
→ CBc1ccoc1CO.[H][H]: ΔE -31 ± 3 kJ/mol, barrier 78 ± 3 kJ/mol
→ CB[C@H]1C=C[C@H](CO)O1: ΔE -55 ± 3 kJ/mol, barrier 101 ± 3 kJ/mol
→ CBC1(CO)C=CCO1: ΔE -53 ± 3 kJ/mol, barrier 106 ± 3 kJ/mol
→ BC[C@H]1C=C[C@H](CO)O1: ΔE -17 ± 3 kJ/mol, barrier 199 ± 3 kJ/mol